Addition, calculated reaction energy (gas phase, electronic energies; relative to separate molecules; closed-shell steps only)

reaction energy in kJ/mol
C#CCC(=O)O.C=P | C#CCC(=O)OPC | -139 ± 2
C#CCC(=O)O.[N-]=[N+]=N | C=C(CC(=O)O)N=[N+]=[N-] | -152 ± 3
C#CC=O.C=COC | COC(C)C=C=C=O | -114 ± 1
C=C(CO)CBr.CN(S)OP | CN(OP)SCC(CO)CBr | -107 ± 3
C#CSC.C=CC(=C)OC | C=C=C(CC(=C)SC)OC | -87 ± 3
C#Cc1ccc(Cl)cc1.N | NC=C=C1C=CC(Cl)=CC1 | 61 ± 3
C1=COCCC1.OP1CCCN1 | OP1CCCN1C1CCCOC1 | -68 ± 4
C#CCC.c1c[nH]cn1 | C#CCCC1N=CCN1 | 18 ± 3
C#CS(C)(=O)=O.c1ccoc1 | C#CS(C)(=O)(O)c1ccco1 | 230 ± 3
C#CCCNO.C=CC(Br)CS | C=C(CCNO)C(=C)C(Br)CS | -158 ± 4